Calculated reactions (gas phase, no zero-point energy; relative to separate molecules; ±3 kJ/mol)

**NC1=C(O)CC(Br)=C1BO**
→ NC1=C(BO)C(Br)=CC1O: barrier 150 kJ/mol
→ [NH2+]=C1C(BO)=C(Br)CC1[O-]: barrier 240 kJ/mol
→ N=C1C(BO)=C(Br)CC1O: barrier 245 kJ/mol
→ NC1=C=C(Br)CC1(O)BO: barrier 303 kJ/mol
→ NC1=C(BO)C(Br)CC1=O: barrier 306 kJ/mol

* * *

**CC1=CC(Cl)(Br)C1**
→ C=C(C)/C=C(/Cl)Br: barrier 172 kJ/mol
→ CC1(Br)C=C(Cl)C1: barrier 173 kJ/mol
→ Br.C=C1C=C(Cl)C1: barrier 176 kJ/mol
→ C=C1C=C(Br)C1.Cl: barrier 199 kJ/mol
→ Br.CC1=CC(Cl)=C1: barrier 239 kJ/mol
→ CC1=CC(Br)=C1.Cl: barrier 256 kJ/mol

* * *

**CC(=O)O[C@@H]1[C@@H](C)[C@H]1Cl**
→ CC(=O)OC(C)/C=C/Cl: barrier 210 kJ/mol
→ C=CC(Cl)COC(C)=O: barrier 267 kJ/mol
→ CC(=O)O.CC1C=C1Cl: barrier 268 kJ/mol
→ CC(=O)[C@H](Cl)[C@H](C)C=O: barrier 273 kJ/mol
→ CC/C(=C/Cl)OC(C)=O: barrier 297 kJ/mol
→ C=C(O)O[C@@H]1[C@@H](C)[C@H]1Cl: barrier 312 kJ/mol
→ C=C=O.C[C@@H]1[C@@H](O)[C@@H]1Cl: barrier 318 kJ/mol
→ CC(=O)O.CC1=CC1Cl: barrier 354 kJ/mol
→ CC(=O)OC1=CC1C.Cl: barrier 355 kJ/mol

* * *

**B1CCC12CN2.CO[Si]1(O)C=C1**
→ CO[Si@@]1(O)[C@@H]2B[C@]3(CC[C@@H]21)CN3: barrier 32 kJ/mol